Calculated start, saddle point and product (gas phase, electronic energies; ±1.8 kJ/mol)

C=C(C)C(O)S → C=C(C)C=S.O (loss of water)

Reactant (Å):
C 0.97 0.28 -0.45
O 1.44 -1.00 -0.80
S 1.95 1.01 0.91
C -0.50 0.17 -0.12
C -0.90 -0.87 0.88
C -1.37 0.97 -0.73
H 1.10 0.99 -1.26
H 2.40 -0.96 -0.84
H 1.66 0.07 1.82
H -0.51 -0.63 1.87
H -0.52 -1.85 0.60
H -1.99 -0.92 0.96
H -2.42 0.92 -0.51
H -1.04 1.70 -1.46

Transition state (Å), 171 kJ/mol above it:
C 0.94 0.46 -0.11
O 1.63 -0.96 -0.29
S 1.80 0.92 1.37
C -0.53 0.22 -0.06
C -1.07 -0.64 1.04
C -1.30 0.83 -0.97
H 1.22 1.02 -1.00
H 2.24 -0.92 -1.04
H 2.19 -0.63 0.66
H -0.81 -0.22 2.01
H -0.64 -1.64 0.99
H -2.15 -0.72 0.96
H -2.38 0.73 -0.95
H -0.87 1.45 -1.75

Product (Å), at 10 kJ/mol:
C 0.76 1.40 -0.18
O 1.58 -2.57 1.41
S 2.01 0.78 0.64
C -0.54 0.78 -0.40
C -0.82 -0.58 0.16
C -1.44 1.47 -1.11
H 0.86 2.39 -0.62
H 2.47 -2.88 1.55
H 1.67 -1.62 1.26
H -0.68 -0.59 1.25
H -0.13 -1.33 -0.24
H -1.83 -0.88 -0.07
H -2.43 1.08 -1.30
H -1.21 2.45 -1.50

Bond lengths, start to saddle to product (Å; atoms in order): C1–O2 1.41, 1.59, 4.36; S3–H9 1.34, 1.75, 2.51; O2–H9 2.84, 1.14, 0.96